Isomers by computed energy, kcal/mol (gas phase, no zero-point energy; best shapes found; ±0.6 kcal/mol)

isomer,energy
C[C@]12SC(=N)C[C@H]1N[C@@]2(C)O,0.0
C=C(N)S/C(C)=C\N=C(/C)O,12.4
CC(=N)S[C@@]1(C)C=N[C@@]1(C)O,22.7
C=C(N)S[C@@]1(C)C=N[C@@]1(C)O,26.7

---

isomer,energy
O=C(F)C(=O)CC1=CC1,0.0
C=CC(=C)OC(F)=C=O,15.8
O=C=C(F)O[C@]12C[C@H]1C2,49.2

---

isomer,energy
C=CC(C)(O)C(N)=S,0.0
C=CC(C)(O)C(=N)S,14.1
C[C@@H]1O[C@]1(C)C(=N)S,18.5

---

isomer,energy
C=CC(=O)C(N)CO,0.0
C=C[C@@]1(O)OC[C@@H]1N,13.1
C=C=C(O)C(N)CO,22.9